Retro-[4+2] cycloaddition, calculated (gas phase, electronic energies; products apart; closed-shell steps only; ±0.03 eV)

(reaction energy; eV)
CC1(Br)N=C=NNS1>>CC(=S)Br.N#CN=N  -0.52
CC(=O)N1C=CNCO1>>C=O.CC(=O)/N=C/C=N  -0.04
CN1NCNC=C1S>>C/N=C(\S)C=N.C=N  0.14
N=C1OC=C(F)PS1>>N=C=S.O=CC(F)=P  0.79
ClC1=C=CCCS1>>C#CC(=S)Cl.C=C  1.07
CC1=C(N)CCCN1N>>C=C.C=C(N)/C(C)=N/N  1.09